Loss of propene, calculated barrier (gas phase, electronic energies; closed-shell steps only)

(barrier; kJ/mol)
C#CN(O)CCC>>C=C=NO.C=CC  198 ± 2
C=CCC(C#N)CC>>C/C=C/C#N.C=CC  240 ± 2
C=CCC(C)C(C)C>>C=CC.CC=C(C)C  243 ± 1
C=CCC(C)C(C)C>>C=CC.C=CC(C)C  254 ± 1
CCCC(F)N=C=C=C=O>>C=CC.O=C=C=C/N=C/F  278 ± 3
C=CCC(=C)C(C)(C)CF>>C#CC(C)(C)CF.C=CC  293 ± 3